Loss of ammonia: 4 computed examples (gas phase, no zero-point energy; products apart; closed-shell steps only; from a machine-learned potential, ±0.7 kcal/mol)

reaction energy, barrier in kcal/mol
NC[C@@H]1BN=C(F)[C@@H]1ON>>C=C1BN=C(F)C1ON.N  10.9  48.3
CC1(N)CCNC(=O)C1>>CC1=CC(=O)NCC1.N  12.6  62.7
CCC(CC(N)N)C(C)=N>>CCC(/C=C/N)C(C)=N.N  15.1  70.8
C=C(CN)[C@@H](C)[C@H](N)Cl>>C=C(CN)/C(C)=C\Cl.N  19.8  81.5